Computed reactions and barriers (gas phase, no zero-point energy; reactants and products apart; from a machine-learned potential)

C1[C@@H]2NN1[C@@H]2[CH3:1].F/[CH:3]=C(\S)N=[O:2] → F[C@H:3](/C(S)=N\[OH:2])[CH2:1][C@@H]1[C@@H]2CN1N2 (addition): broken C1–H4; formed C1–C3, H4–O2; reaction energy -35.5 ± 0.8 kcal/mol, Ea = 42.4 ± 0.8 kcal/mol


CC[n:1]1[o:2][nH:3]n(C)[o:4]1 → CC[N:1]=[O:2].C[N+](=[NH:3])[O-:4] (retro-[3+2] cycloaddition): broken N1–O4, O2–N3; reaction energy -33.7 ± 0.6 kcal/mol, Ea = 1.6 ± 0.6 kcal/mol

CC[n:1]1[o:2][nH][n:3](C)[o:4]1 → C/[N:3]=[NH+]/[O-:2].CC[N:1]=[O:4] (retro-[3+2] cycloaddition): broken N1–O2, N3–O4; reaction energy -23.9 ± 0.6 kcal/mol, Ea = 5.1 ± 0.6 kcal/mol

CC[n:1]1[o:2][nH][n:3](C)[o:4]1 → C/[N:3]=[NH+]\[O-:2].CC[N:1]=[O:4] (retro-[3+2] cycloaddition): broken N1–O2, N3–O4; reaction energy -32.4 ± 0.6 kcal/mol, Ea = 8.3 ± 0.6 kcal/mol


C/[CH:1]=C(\CN)[O:2][CH2:3][CH3:4] → C[CH2:1]C(CN)=[O:2].[CH2:3]=[CH2:4] (loss of ethylene): broken O2–C3, C4–H5; formed C1–H5; reaction energy 5.9 ± 0.6 kcal/mol, Ea = 49.0 ± 0.6 kcal/mol

C/C=[C:1](\CN)[O:2][CH2:3]C → C/C=[CH:1]\CN.C[CH:3]=[O:2] (loss of acetaldehyde): broken C1–O2, C3–H4; formed C1–H4; reaction energy 10.5 ± 0.6 kcal/mol, Ea = 103.5 ± 2.1 kcal/mol